[1,3] hydrogen shift: 15 computed examples (electronic energies, gas phase; closed-shell steps only)

reaction energy, barrier in eV
- CC(=O)N/C=C\Cl → C/C(O)=N\C=C/Cl: 0.64 ± 0.02, 2.00 ± 0.02
- C=CCC(=O)/N=C/C(N)=O → C=CCC(=O)/N=C/C(=N)O: 0.55 ± 0.03, 2.14 ± 0.03
- B[C@](C)(C(=C)O)[C@@H](C)NS → B[C@](C)(C(C)=O)[C@@H](C)NS: -0.59 ± 0.03, 2.33 ± 0.03
- CC(=O)/C=N/C(=O)CC(N)=O → CC(=O)/C=N/C(=O)/C=C(\N)O: 0.34 ± 0.03, 2.34 ± 0.03
- C=NC(=O)CS(C)(=O)=O → C=N/C(O)=C/S(C)(=O)=O: 0.30 ± 0.03, 2.41 ± 0.03
- CCSCN=O → CCS/C=N/O: -0.72 ± 0.02, 2.61 ± 0.02
- C#CC(C)=C=NCN → C#C/C(C)=C/N=C/N: -0.95 ± 0.02, 2.62 ± 0.02
- CC(=O)CC(=O)/N=C/NC(C)=O → CC(=O)N/C=N/C(=O)/C=C(\C)O: 0.41 ± 0.04, 2.73 ± 0.04
- CCC(=S)C1CO1 → C/C=C(\S)C1CO1: 0.10 ± 0.02, 2.73 ± 0.02
- CC(=S)OCON → CC(=S)O[CH-]O[NH3+]: 2.68 ± 0.02, 2.79 ± 0.02
- CCSCN=O → CCS/C=N\O: -0.76 ± 0.02, 2.81 ± 0.02
- Sc1ccc(Cl)cc1 → S=C1C=CC(Cl)=CC1: 1.05 ± 0.02, 2.86 ± 0.03
- N#C/C=N\C(=O)CCC#N → N#C/C=[NH+]\C([O-])=C\CC#N: 1.74 ± 0.09, 3.15 ± 0.03
- CC(=O)CC(=O)/N=C/NC(C)=O → C=C(O)N/C=N/C(=O)CC(C)=O: 0.65 ± 0.04, 3.19 ± 0.04
- CCCC(=O)/N=C/P(C)C → CC/C=C(O)/N=C/P(C)C: 0.61 ± 0.03, 3.22 ± 0.03